Loss of methane, calculated (electronic energies, gas phase; products apart; closed-shell steps only; ±0.03 eV)

reaction energy in eV
CC/C(C(=O)Br)=C(/C)O>>C.C=C(C(C)=O)C(=O)Br  +0.70
CC(=S)/C=C(\O)Cl>>C.O=C(Cl)C=C=S  +0.77
CC/C(=C\N)C(C)(C)F>>C.C=C(C=N)C(C)(C)F  +0.86
C[C@@H](O)[C@@H](F)[C@@]1(C)C=N1>>C.C[C@]1([C@H](F)C=O)C=N1  +0.73
CC[SiH](C[SiH3])NC>>C.CC[Si](=N)C[SiH3]  +1.19
CC(N)CC(C)(C)O>>C.C/C(O)=C\C(C)N  +0.80